[1,5] hydrogen shift: 6 computed examples (gas phase, no zero-point energy; closed-shell steps only; from a machine-learned potential)

(barrier; kcal/mol)
O=C(/C=C(\O)C1CC1)C[SiH3] | O=C(/C=C(\O)C[SiH3])C1CC1 | 3.1 ± 0.7
CC/C(O)=C/C(=O)CC(C)=O | CCC(=O)/C=C(\O)CC(C)=O | 3.8 ± 0.4
O=C(/C=C\O)CC(F)F | O=C/C=C(\O)CC(F)F | 4.0 ± 0.6
O=C(/C=C(/O)CCl)CCCl | O/C(=C\C(O)=C/Cl)CCCl | 35.2 ± 0.7
COCC(=O)/C=C(/O)C(F)F | COC/C(O)=C/C(O)=C(F)F | 39.2 ± 0.8
CC(=C=C=O)C=C=O | C=C(C#CO)C=C=O | 77.3 ± 0.3